Lowest calculated barriers found (gas phase, no zero-point energy; products apart; ±2 kJ/mol)

Fc1ccc(C2COOO2)cc1
* C=O.[O-]/[O+]=C\c1ccc(F)cc1, activation energy 79 kJ/mol, reaction energy -4 kJ/mol
c1ccc(C2COOO2)cc1
* C=O.[O-]/[O+]=C\c1ccccc1, activation energy 80 kJ/mol, reaction energy -2 kJ/mol
* O=CC([OH+][O-])c1ccccc1, activation energy 197 kJ/mol, reaction energy -23 kJ/mol